Computed activation energies (gas phase, electronic energies; relative to separate molecules; from a machine-learned potential, ±0.8 kcal/mol)

From C=CCCN=C=O.C=COC
* C=CC/C=N/C(=O)C(C)OC, barrier 47.1 kcal/mol  (addition)